Calculated reactions, lowest barriers found (gas phase, electronic energies; reactants and products apart; closed-shell steps only)

Start: C=CC(=C)ON.F/C=C\CCS
  C=C(ON)[C@H](C)[C@H](F)/C=C\CS   barrier 38.5 ± 0.8 kcal/mol, reaction energy -22.7 ± 0.8 kcal/mol
  C/C(=C/CSCC/C=C\F)ON   barrier 40.1 ± 0.9 kcal/mol, reaction energy -24.2 ± 0.8 kcal/mol
  C=CC(=C)ONC(F)CCCS   barrier 59.9 ± 0.8 kcal/mol, reaction energy -27.9 ± 0.8 kcal/mol


Start: CCC(=O)NC[SiH2]N
  CC[C@H]1NC[Si@@H](N)O1   barrier 44.4 ± 0.6 kcal/mol, reaction energy -16.5 ± 0.6 kcal/mol
  C/C=C(/O)NC[SiH2]N   barrier 72.4 ± 0.6 kcal/mol, reaction energy +30.6 ± 0.6 kcal/mol
  C/C=C(\[O-])[NH2+]C[SiH2]N   barrier 78.3 ± 0.6 kcal/mol, reaction energy +45.4 ± 0.6 kcal/mol
  CC.N[SiH2]CN=C=O   barrier 91.0 ± 0.6 kcal/mol, reaction energy +22.0 ± 0.6 kcal/mol
  C[C@H]1C(=O)NC[Si@@H]1N.[H][H]   barrier 96.0 ± 0.6 kcal/mol, reaction energy +16.3 ± 0.6 kcal/mol


Start: COC([O-])(CCC#N)CCC(=O)O
  COC([O-])(O)CCC(=O)CCC#N   barrier 10.1 ± 0.9 kcal/mol, reaction energy -0.6 ± 0.9 kcal/mol
  COC(O)(C/C=C(\[O-])O)CCC#N   barrier 15.6 ± 0.9 kcal/mol, reaction energy +5.2 ± 0.9 kcal/mol
  COC(O)([CH-]CC(=O)O)CCC#N   barrier 48.2 ± 0.9 kcal/mol, reaction energy +34.9 ± 1.0 kcal/mol
  COC(O)([CH-]CC#N)CCC(=O)O   barrier 49.7 ± 0.9 kcal/mol, reaction energy +36.9 ± 1.0 kcal/mol


Start: COC(=C=S)C(C)C
  C=[O+]/C(=C/[S-])C(C)C   barrier 38.2 ± 0.6 kcal/mol, reaction energy +25.9 ± 2.1 kcal/mol
  CO[C@]1(C=S)C[C@@H]1C   barrier 46.1 ± 2.1 kcal/mol, reaction energy +1.4 ± 0.6 kcal/mol
  C=O.CC(C)C#CS   barrier 51.3 ± 0.6 kcal/mol, reaction energy +20.1 ± 0.6 kcal/mol
  C=CC.COC#CS   barrier 61.3 ± 0.6 kcal/mol, reaction energy +44.1 ± 0.6 kcal/mol


Start: C=CC(C(=O)C=N)C(C)C
  CC(C)/C=C\CNC=C=O   barrier 60.0 ± 0.8 kcal/mol, reaction energy +21.3 ± 0.7 kcal/mol
  C.C=C/C(=C\C)C(=O)C=N   barrier 93.3 ± 0.7 kcal/mol, reaction energy +18.0 ± 0.7 kcal/mol


Start: C[C@]12C=N[C@H](CN1)C2
  C=N.CC1=CN=CC1   barrier 44.6 ± 0.6 kcal/mol, reaction energy +24.2 ± 0.6 kcal/mol
  C=NC1(C)CC=NC1   barrier 63.0 ± 0.6 kcal/mol, reaction energy +7.3 ± 0.6 kcal/mol
  CC1=CNC(C=N)C1   barrier 72.2 ± 0.8 kcal/mol, reaction energy +3.1 ± 0.6 kcal/mol
  C=NC1C=C(C)NC1   barrier 76.6 ± 0.6 kcal/mol, reaction energy +10.3 ± 0.6 kcal/mol
  C[C@]12[C-]=N[C@H](C[NH2+]1)C2   barrier 77.5 ± 0.6 kcal/mol, reaction energy +64.6 ± 0.6 kcal/mol
  C=NC1CNC(=C)C1   barrier 80.3 ± 0.6 kcal/mol, reaction energy +10.8 ± 0.6 kcal/mol
  C[C@@]12C[C@H]3CN1[C@@H]2N3   barrier 86.1 ± 0.6 kcal/mol, reaction energy +6.7 ± 0.6 kcal/mol